[R]C1CC=CC(=O)C1 ([1,3] hydrogen shift): calculated barriers for 13 substituents R (electronic energies, gas phase; closed-shell steps only; lowest routes found)

R = hydroxymethyl: O=C1C=CCC(CO)C1 → OCC1CC=C=C(O)C1

R,barrier / eV,reaction energy / eV
hydroxymethyl,3.13 ± 0.02,2.22 ± 0.02
H,3.15 ± 0.01,2.22 ± 0.01
dimethylamino,3.15 ± 0.03,2.25 ± 0.03
dimethylphosphino,3.15 ± 0.03,2.19 ± 0.03
formyl,3.16 ± 0.02,2.23 ± 0.02
methylthio,3.17 ± 0.03,2.23 ± 0.03
trifluoromethyl,3.17 ± 0.03,2.22 ± 0.03
fluoro,3.17 ± 0.02,2.29 ± 0.02
aminomethyl,3.17 ± 0.03,2.24 ± 0.03
difluoromethyl,3.18 ± 0.03,2.23 ± 0.03
trifluoromethoxy,3.20 ± 0.04,2.23 ± 0.04
bromo,3.20 ± 0.02,2.24 ± 0.02
mercapto,3.23 ± 0.02,2.22 ± 0.02